[1,3] shift of a group, calculated barrier and reaction energy (electronic energies, gas phase; closed-shell steps only; from a machine-learned potential)

(barrier, reaction energy; kcal/mol)
C=C(O)/C=C(\N)CC | C=C=CC(N)(O)CC | 78 ± 1 | 20 ± 1
CC(=O)C[CH-]C#N | CC(C#N)C[C-]=O | 69 ± 1 | 22 ± 1
N#C[CH-][SiH3] | C#C[N-][SiH3] | 62 ± 1 | 20 ± 1
[SiH3]N1C=CCC1 | [SiH3]/N=C/C1CC1 | 68 ± 2 | 15 ± 1
CC(C)(C#CO)OCO | CC(C)=C=C(O)OCO | 55 ± 1 | -11 ± 1
COCN(C#[NH+])CCl | C=[N+](COC)C(=N)Cl | 40 ± 1 | -7 ± 1